Calculated reactions, lowest barriers found (gas phase, no zero-point energy; reactants and products apart; closed-shell steps only; from a machine-learned potential)

Reactions of CC(C)C(=C=CCN)N(C)C
1. CC(C)/C(=C\C1CN1)N(C)C; activation energy 50.7 ± 2.1 kcal/mol, energy change 1.9 ± 0.8 kcal/mol
2. C#CC(C(C)C)N(C)C.C=N; activation energy 54.9 ± 0.8 kcal/mol, energy change 26.8 ± 0.8 kcal/mol
3. CC(C)C1=C(CCN)CN1C; activation energy 94.6 ± 0.8 kcal/mol, energy change -8.0 ± 0.8 kcal/mol

* * *

Reactions of C1=C2CC1SO2
1. O=C1C[C@@H]2S[C@H]12; activation energy 2.2 ± 2.0 kcal/mol, energy change -101.7 ± 2.0 kcal/mol
2. C=C1C=CSO1; activation energy 15.1 ± 2.0 kcal/mol, energy change -98.5 ± 2.0 kcal/mol

* * *

Reactions of CCOB(CC)C1CO1
1. C=COB(CC)OCC; activation energy 41.3 ± 0.6 kcal/mol, energy change -44.9 ± 0.6 kcal/mol
2. CCOB(CC)CC=O; activation energy 55.5 ± 2.1 kcal/mol, energy change -25.1 ± 0.6 kcal/mol
3. C=C.CCB(O)C1CO1; activation energy 68.7 ± 0.7 kcal/mol, energy change 12.7 ± 0.6 kcal/mol

* * *

Reactions of B/C(=C/OC=C)CS
1. B/C(=C/S)[C@@H]1O[C@@H]1C; activation energy 50.0 ± 0.6 kcal/mol, energy change 1.2 ± 0.6 kcal/mol
2. BC(C=O)CS.C#C; activation energy 66.4 ± 0.6 kcal/mol, energy change 33.6 ± 0.6 kcal/mol
3. B/C(C=O)=C\S.C=C; activation energy 66.7 ± 0.6 kcal/mol, energy change 9.9 ± 0.6 kcal/mol
4. BC1=COCCSC1; activation energy 67.3 ± 2.1 kcal/mol, energy change -14.5 ± 0.6 kcal/mol
5. B/C(C=O)=C/S.C=C; activation energy 67.9 ± 0.6 kcal/mol, energy change 5.2 ± 0.6 kcal/mol

* * *

Reactions of C=CCC(N)P.N#CC#CNS
1. C[C@@H](C[C@@H](N)P)C(=C=NS)C#N; activation energy 25.1 ± 0.8 kcal/mol, energy change -42.1 ± 0.8 kcal/mol

* * *

Reactions of CC/C(C)=C/[C@@H](Cl)C[C@@H](C)O
1. C=C(C)O.CCC(C)/C=C\Cl; activation energy 64.6 ± 0.8 kcal/mol, energy change 22.2 ± 0.8 kcal/mol
2. C=CCC(Cl)/C=C(\C)CC.O; activation energy 74.3 ± 0.8 kcal/mol, energy change 16.2 ± 0.8 kcal/mol
3. C.CC/C(C)=C/C(Cl)CC=O; activation energy 93.1 ± 0.8 kcal/mol, energy change 14.6 ± 0.8 kcal/mol

* * *

Reactions of OC1CN=C1F
1. C=N/C(F)=C/O; activation energy 30.8 ± 0.4 kcal/mol, energy change -4.9 ± 0.4 kcal/mol
2. C=N/C(F)=C\O; activation energy 45.5 ± 0.4 kcal/mol, energy change -5.1 ± 0.4 kcal/mol
3. O=CC/N=C/F; activation energy 64.9 ± 2.0 kcal/mol, energy change -12.5 ± 0.4 kcal/mol
4. F[C@@]12NC[C@@H]1O2; activation energy 77.7 ± 0.4 kcal/mol, energy change 19.5 ± 0.4 kcal/mol
5. O[C@@]12CN1[C@@H]2F; activation energy 83.3 ± 0.5 kcal/mol, energy change 23.4 ± 0.4 kcal/mol

* * *

Reactions of CC1=CC(Cl)(C(C)C)C1
1. C=C(C)/C=C(/Cl)C(C)C; activation energy 36.0 ± 0.7 kcal/mol, energy change -3.9 ± 0.6 kcal/mol
2. CC1=CC(C(C)C)=C1.Cl; activation energy 58.9 ± 0.6 kcal/mol, energy change 54.0 ± 0.6 kcal/mol
3. C=CC.CC1C=C(Cl)C1; activation energy 66.1 ± 0.6 kcal/mol, energy change 30.1 ± 0.6 kcal/mol
4. C#CC.C=C(Cl)C(C)C; activation energy 75.2 ± 2.1 kcal/mol, energy change 33.3 ± 0.6 kcal/mol